Lowest calculated barriers found (gas phase, electronic energies; products apart; closed-shell steps only)

**C/C=C1/[C@@H](N)[C@H]1O**

| product | barrier (kJ/mol) | reaction energy (kJ/mol) | kind |
|---|---|---|---|
| CC/C(C=O)=C\N | 99 ± 9 | -172 ± 2 |  |
| C=CC1=CC1N.O | 252 ± 2 | 90 ± 2 | loss of water |
| C/C=C/C(N)=C/O | 299 ± 2 | -124 ± 2 |  |
| C[C@@H](O)C1=C[C@@H]1N | 311 ± 2 | 45 ± 2 | [1,3] shift of a group |

---

**C=NCCC1(C)CC1(C)C**

| product | barrier (kJ/mol) | reaction energy (kJ/mol) | kind |
|---|---|---|---|
| C=NCCC(C)(C)C(=C)C | 339 ± 9 | -20 ± 3 |  |